Computed reactions, easiest found (electronic energies, gas phase; products apart; from a machine-learned potential)

Start: OC1=NC(S)/C1=C/Cl
- OC(=C=CCl)/N=C/S: barrier 36 ± 1 kcal/mol, energy change 14 ± 1 kcal/mol  (ring opening)
- N=C(O)/C(C=S)=C\Cl: barrier 39 ± 1 kcal/mol, energy change -14 ± 1 kcal/mol
- O=C1NC(S)/C1=C/Cl: barrier 52 ± 1 kcal/mol, energy change -14 ± 1 kcal/mol  ([1,3] hydrogen shift)
- OC1=NC=C1C(S)Cl: barrier 66 ± 1 kcal/mol, energy change 32 ± 1 kcal/mol  ([1,3] shift of a group)
- O=C1N=C/C1=C/Cl.S: barrier 67 ± 1 kcal/mol, energy change 17 ± 1 kcal/mol  (loss of hydrogen sulfide)
Start: C#CC(=[NH2+])C[N+](=O)[O-]
- NC1=C=CO[N+](=O)C1: barrier 46 ± 2 kcal/mol, energy change 40 ± 2 kcal/mol  (ring closure (ring of 6))
- C#C/C(N)=C/[N+](=O)O: barrier 49 ± 1 kcal/mol, energy change -6 ± 1 kcal/mol  ([1,3] hydrogen shift)
- C#CC(=[NH2+])CON=O: barrier 69 ± 1 kcal/mol, energy change -9 ± 1 kcal/mol  ([1,2] shift of a group)
- Nc1cco[n+](=O)c1: barrier 80 ± 1 kcal/mol, energy change -37 ± 1 kcal/mol
Start: COC#CC=C=S
- CC(=C=O)C=C=S: barrier 45 ± 2 kcal/mol, energy change -40 ± 1 kcal/mol  ([1,3] shift of a group)